Easiest computed reactions found for CP(C)C1=CC1, by partner (gas phase, electronic energies; relative to separate molecules; closed-shell steps only; ±3 kJ/mol)

| partner | products | barrier (kJ/mol) | reaction energy (kJ/mol) |
|---|---|---|---|
| methanol | COC1(P(C)C)CC1 | 171 | -154 |
| hydrogen cyanide | CP(C)C1(C=N)C=C1 | 142 | -25 |
| imidazole | CP(C)[C@@]12C[C@@H]1[C@H]1N=C[C@@H]2N1 | 72 | -104 |
| nitrone | CN1C[C@@]2(P(C)C)C[C@H]2O1 | 33 | -200 |
| N,N-dimethylvinylamine | CN(C)CCC1=C(P(C)C)C1 | 398 | -95 |
| silane | CP(C)C1([SiH3])CC1 | 169 | -230 |
| aniline | CP(C)C1=C[C@@H]1[C@H]1CC=CC=C1N | 179 | +24 |
| pyridine | CP(C)[C@@]12C[C@@H]1[C@H]1C=C[C@@H]2N=C1 | 86 | -103 |
| acetic acid | CC(=O)O[C@@H]1C[C@H]1P(C)C | 102 | -153 |
| vinyl alcohol | CP(C)C1(CC=O)CC1 | 77 | -222 |
| methylborane | CB/C=C(\C)P(C)C | 63 | -284 |
| phenol | CP(C)[C@@H]1C[C@H]1[C@@H]1C=CC=CC1=O | 111 | -116 |
| borane | B/C=C(\C)P(C)C | 33 | -286 |